Loss of methanol, calculated reaction energy (electronic energies, gas phase; products apart; closed-shell steps only; from a machine-learned potential, ±0.6 kcal/mol)

reaction energy in kcal/mol
CON(N)C(C)N>>CC(N)N=N.CO  -12.3
CO/C=C/C(N)F>>C#CC(N)F.CO  37.1
COC(C)(O)CN(C)O>>CC(=O)CN(C)O.CO  12.0
COC(=O)O[C@@]1(Br)[SiH2][C@H]1N>>CO.O=C1N[C@@H]2[SiH2][C@]2(Br)O1  8.5
CCC(=S)C(=C=CO)OC>>CCC(=S)C#CC=O.CO  14.6
CON(N)C(C)N>>C/C(N)=N\N.CO  -22.7